Calculated reaction energies (electronic energies, gas phase; relative to separate molecules; products apart, ions in contact; closed-shell steps only; from a machine-learned potential)

COC(=O)/C=C/C(C)C
* CO/C(O)=C/[C@H]1C[C@H]1C, ΔE = 148 ± 2 kJ/mol
* CO/C(O)=C/C=C(C)C, ΔE = 88 ± 2 kJ/mol
* CO/C=C/C(C)C.[C-]#[O+], ΔE = 108 ± 2 kJ/mol
* C=O.CC(C)/C=C/[C]O, ΔE = 376 ± 2 kJ/mol
C=C(S)CO.CON1NO1
* C=C([S-])CO.CO[N+](N)=O, ΔE = -62 ± 9 kJ/mol